Isomers by computed energy, kcal/mol (electronic energies, gas phase; best shapes found; from a machine-learned potential)

isomer,energy
CC(O)/N=C(/N)NO,0.0
CC(O)NC(=N)NO,3.2 ± 0.6
CC(O)N/C(N)=[NH+]\[O-],7.3 ± 0.6

isomer,energy
CO[C@H](C)[C@H](O)/C=N\C(C)=O,0.0
COC(C)O/C(C)=N\C=C\O,14.1 ± 0.8
CO[C@]1(C)O[C@]1(C)/N=C\CO,25.6 ± 0.8

isomer,energy
C/C=C1/CO[SiH](CC)S1,0.0
C/C=C1\CO[SiH](CC)S1,1.7 ± 0.6
CC[SiH]1CC=C(S)CO1,17.6 ± 0.7
CC[Si@H]1OCC(=S)[C@H]1C,19.5 ± 0.6
C=C/C(S)=C\O[SiH2]CC,40.8 ± 0.6
C=CC(=S)CO[SiH2]CC,42.5 ± 0.6
C=C=C(S)CO[SiH2]CC,58.4 ± 0.6
C/C=C([S-])\C=[O+]\[SiH2]CC,75.8 ± 2.1

isomer,energy
C[C@]12COC[C@@]1(Cl)CN2,0.0
COCC1(Cl)CN=C1C,14.7 ± 0.6
C=N/C(C)=C(/Cl)COC,16.6 ± 0.6

isomer,energy
COC1(C=N)SC1=O,0.0
COc1cnoc1S,12.2 ± 0.6
COc1c[nH]oc1=S,18.6 ± 0.6
C/[O+]=C(\C=N)C(=O)[S-],36.6 ± 2.1

isomer,energy
CC1(C)CSCC(S)SC1,0.0
CC(=S)SCC(C)(C)CS,5.1 ± 0.7
C=C(S)SCC(C)(C)CS,17.7 ± 0.7
C=C([S-])[SH+]CC(C)(C)CS,49.7 ± 0.7